Lowest calculated barriers found (gas phase, electronic energies; relative to separate molecules; ±0.8 kcal/mol)

reaction, barrier, reaction energy (kcal/mol)
C=CB1OC1N.C[C@H]1C[C@]1(N)S>>C[C@H]1C[C@]1(N)S[C@@H](C)B([O-])C=[NH2+]  41.9  -28.6
C=CB1OC1N.C[C@H]1C[C@]1(N)S>>C[C@H]1C[C@]1(N)SCCB1O[C@H]1N  45.5  -21.8
C=CB1OC1N.C[C@H]1C[C@]1(N)S>>C[C@@]1(CCB2O[C@H]2N)C[C@]1(N)S  76.7  -23.3